Easiest reactions found, calculated (gas phase, electronic energies; reactants and products apart; closed-shell steps only)

From ClCc1ccc[nH]1.P

| product | barrier (kcal/mol) | reaction energy (kcal/mol) | kind |
|---|---|---|---|
| PC1(CCl)C=CCN1 | 44.0 ± 0.6 | 4.8 ± 0.6 | addition |
| PC1C=C(CCl)NC1 | 49.0 ± 2.1 | -0.7 ± 0.6 | addition |
| PC1(CCl)CC=CN1 | 50.5 ± 0.6 | 0.7 ± 0.6 | addition |
| PC1CC=C(CCl)N1 | 52.8 ± 0.6 | 0.3 ± 0.6 | addition |

From COC(=O)CSC(=O)Cc1ccc(F)cc1

| product | barrier (kcal/mol) | reaction energy (kcal/mol) | kind |
|---|---|---|---|
| COC(=O)CS.O=C=Cc1ccc(F)cc1 | 65.0 ± 1.1 | 33.3 ± 1.1 |  |

From C/C=C(/C)CC1C[SiH2]1

| product | barrier (kcal/mol) | reaction energy (kcal/mol) | kind |
|---|---|---|---|
| C=C[SiH2]C(C)C(=C)C | 43.5 ± 0.6 | -15.2 ± 0.6 |  |
| C/C=C(/C)CC(C)=[SiH2] | 66.6 ± 0.6 | 8.5 ± 0.6 |  |
| C/C=C1\CCC[SiH2]C1 | 70.1 ± 0.6 | -36.4 ± 0.6 |  |
| C1C[SiH2]1.C=CC(=C)C | 80.5 ± 2.1 | 20.8 ± 0.6 |  |
| C[C@H]1[C@H]2[SiH2][C@H]2C[C@H]1C | 99.8 ± 0.6 | -12.6 ± 0.6 |  |

From Fc1ccc[nH]1.Nc1ccccc1

| product | barrier (kcal/mol) | reaction energy (kcal/mol) | kind |
|---|---|---|---|
| NC1=C[C@H]2C=C[C@@H]1[C@H]1C=CN[C@@]21F | 42.2 ± 0.9 | 10.9 ± 0.9 | [4+2] cycloaddition |
| N[C@]1([C@@H]2C=CC(F)=N2)C=CC=CC1 | 48.3 ± 1.0 | 15.8 ± 0.9 | addition |
| N=C1C=CC([C@H]2C=C[C@H](F)N2)C=C1 | 49.5 ± 0.9 | 17.0 ± 0.9 | addition |
| NC1=C[C@H]([C@H]2C=CC(F)=N2)CC=C1 | 50.9 ± 1.1 | 12.6 ± 0.9 | addition |
| NC1=CC=CC[C@H]1[C@H]1C=CN=C1F | 54.6 ± 0.9 | 16.6 ± 0.9 | addition |

From OB(O)c1ccc[nH]1.[SiH4]

| product | barrier (kcal/mol) | reaction energy (kcal/mol) | kind |
|---|---|---|---|
| OB(O[SiH3])c1ccc[nH]1.[H][H] | 41.5 ± 0.6 | -16.9 ± 0.6 |  |
| OB(O)C1([SiH3])C=CCN1 | 44.5 ± 0.7 | 5.4 ± 0.6 | addition |
| OB(O)[C@H]1C=C[C@H]([SiH3])N1 | 47.9 ± 0.6 | 8.2 ± 0.6 | addition |
| OB(O)c1cccn1[SiH3].[H][H] | 55.7 ± 0.6 | -6.0 ± 0.6 |  |
| OB(O)c1cc([SiH3])c[nH]1.[H][H] | 73.7 ± 0.6 | 2.3 ± 0.6 |  |

From CC(=O)Oc1ccc[nH]1.FB(F)F

| product | barrier (kcal/mol) | reaction energy (kcal/mol) | kind |
|---|---|---|---|
| CC(=O)F.FB(F)Oc1ccc[nH]1 | 22.0 ± 0.9 | 9.3 ± 0.9 |  |
| CC(=O)OB(F)F.Fc1ccc[nH]1 | 64.7 ± 0.9 | 15.3 ± 0.9 |  |